[4+2] cycloaddition: 12 computed examples (gas phase, no zero-point energy; relative to separate molecules; closed-shell steps only; from a machine-learned potential, ±0.04 eV)

(barrier, reaction energy; eV)
- C=C(C#N)OC.NC(=O)CC=S → COC1=C=NC(N)(CC=S)OC1: 2.50, +2.24
- CC(=S)SSN.O=C=NC(=O)S → CC1(SSN)OC(S)=NC(=O)S1: 0.83, -0.25
- C#CCNC=S.C=C(C)C(=C)F → CC1=C(F)CC=C(CNC=S)C1: 1.16, -2.67
- C#C[SiH2]N.N=NC1=CCN1 → N[SiH2]C1=CNN=C2NCC12: 0.76, -2.93
- C#C/C(O)=C/N.C=CC(C)(N)Cl → C[C@@](N)(Cl)[C@H]1CC=C=C(O)[C@H]1N: 1.27, -0.65
- C#CC(=O)C=O.O=C1CSC1O → O=CC1=C=CO[C@@]2(CS[C@@H]2O)O1: 1.31, +0.37
- C=NC(=S)SN.C=NC(C)(N)F → CC(N)(F)N1CCN=C(SN)S1: 1.22, -0.94
- C#C[SiH2]N.N=NC1=CCN1 → N[SiH2]C1=CC2CNC2=NN1: 0.76, -2.82
- CC(=S)SSN.O=C=NC(=O)S → CC1(SSN)SOC(S)=NC1=O: 1.97, +0.21
- C=CC12[CH-][S+]1O2.CC1=CON1 → CC12C[CH-]C34O[S+]3C4C1ON2: 1.11, -1.79
- C=NC(=S)SN.C=NC(C)(N)F → CC(N)(F)N1CN=C(SN)SC1: 0.64, -1.43
- CCn1[nH]nnc1=O.OC1=CN=NC1 → CCN1NN2N3CC(O)(C=N3)N2C1=O: 1.18, +0.77